Calculated barriers (gas phase, electronic energies; relative to separate molecules; machine-learned potential)

reactant: CN(C#[NH+])CN
product: CN(C#N)C[NH3+]
barrier: 28.1 ± 0.4 kcal/mol

reactant: CN(C#[NH+])CN
product: CN(C=N)C=[NH2+]
barrier: 44.3 ± 0.4 kcal/mol

reactant: CN(C#[NH+])CN
product: CN([C]N)C=[NH2+]
barrier: 52.3 ± 0.5 kcal/mol

reactant: CN(C#[NH+])CN
product: C[NH2+]CN=C=N
barrier: 56.3 ± 0.5 kcal/mol

reactant: BrC#CC1NO1.C=N/C(O)=C\Br
product: OC1=NCC(Br)=C([C@@H]2NO2)[C@H]1Br
barrier: 17.7 ± 0.9 kcal/mol

reactant: BrC#CC1NO1.C=N/C(O)=C\Br
product: OC1=NCC(Br)=C([C@@H]2NO2)[C@@H]1Br
barrier: 18.5 ± 0.9 kcal/mol

reactant: BrC#CC1NO1.C=N/C(O)=C\Br
product: OC1=NCC([C@@H]2NO2)=C(Br)[C@@H]1Br
barrier: 19.1 ± 0.9 kcal/mol

reactant: BrC#CC1NO1.C=N/C(O)=C\Br
product: C=NC(=O)[C@@H](Br)/C(Br)=C/[C@@H]1NO1
barrier: 21.8 ± 0.9 kcal/mol